Isomers, calculated energies in kcal/mol (electronic energies, gas phase; best shapes found; from a machine-learned potential, ±0.4 kcal/mol)

C=C1CCC(F)C1(C)C ≈ C=C1CC(F)CC1(C)C < C[C@@]12C[C@@H](F)C[C@]1(C)C2 < C=C(C)C(C)(C)/C=C/F
0.0, 0.0, 8.8, 20.7

N/C(O)=C(/N)Cl < N/C([O-])=C(/[NH3+])Cl < N/C(Cl)=C(/[NH3+])[O-] < N=C(O)[C-]([NH3+])Cl
0.0, 20.1, 28.0, 40.0

N=CC/N=C\O < N=CC/N=C/O < O=CNC1CN1 < NC1CN1C=O < O[C@@H]1N[C@@H]2CN12
0.0, 0.6, 3.9, 9.2, 35.5